Computed reactions, easiest found (gas phase, no zero-point energy; products apart; from a machine-learned potential, ±0.6 kcal/mol)

From CC(=S)[C@](N)(S)[C@@H](C)[SiH3]

| product | barrier (kcal/mol) | reaction energy (kcal/mol) |
|---|---|---|
| CC(=S)[C@]([NH3+])([S-])[C@@H](C)[SiH3] | 23 | +10 |
| CC(=S)C(N)=S.CC[SiH3] | 69 | 0 |

---

From CCC(=O)CCNC

| product | barrier (kcal/mol) | reaction energy (kcal/mol) |
|---|---|---|
| C=C(O)CC.C=NC | 43 | +30 |
| C/C=C(/O)CCNC | 71 | +9 |
| C=C.CNCCC=O | 88 | +32 |
| CC=C=O.CCNC | 89 | +29 |
| C=NC.CCC(C)=O | 100 | +18 |
| CC.CN1CCC1=O | 107 | +8 |